Calculated reaction energies (electronic energies, gas phase; reactants and products apart; closed-shell steps only; machine-learned potential)

product, reaction energy (kJ/mol)

N=C=CSC1=CNCC1
C1=CNCC1.N#CC=S	24 ± 3
C1=NC1SC1=CNCC1	75 ± 3
N=C=[C-][S+]1C2CCNC21	179 ± 3
C=[NH+][CH-]C(=C)SC=C=N	160 ± 3

* * *

C=C(C)P(C)Cl.NSC(O)[SiH3]
C[C@@H](CNS[C@@H](O)[SiH3])P(C)Cl	-64 ± 3
C=C(C)PC.NSC(O)[SiH2]Cl	-60 ± 3
CP(Cl)C(C)(C)NSC(O)[SiH3]	-75 ± 3
C[C@@H](CNS[C@H](O)[SiH3])P(C)Cl	-69 ± 3
C[C@@H](C[C@@](O)([SiH3])SN)P(C)Cl	-93 ± 3

* * *

C=C1CN=C1C(N)(Cl)CC
C=C1CN=C1C(=N)CC.Cl	58 ± 3
C=C=C(N=C)C(N)(Cl)CC	49 ± 3
CC[C@@](N)(Cl)C1=N[C@@H]2C[C@H]12	90 ± 3

* * *

BrOC1C=NC1.O=C/C=C1\CS1
BrO[C@@H]1CN2[C@@H]1OC=C[C@]21CS1	-134 ± 4
O=C[C@@H]([C@H]1N=C[C@H]1OBr)[C@H]1CS1	-117 ± 4
OC(/C=C1\CS1)N1C=C(OBr)C1	-19 ± 4

* * *

C/N=C\CCN.S=C1CNCS1
C=N[C@@H](CCN)S[C@@H]1CNCS1	-48 ± 4

* * *

C=CNN(C)N.PC1C=C1
CN(N)N[C@@H]1C[C@@H]1/C=C\P	-194 ± 3

* * *

CC1=C(Cl)P1C
CC#CP(C)Cl	-99 ± 2
C=C=C(Cl)PC	16 ± 2
C.C=C1P=C1Cl	103 ± 2

* * *

CC1=C(O)NO[C@@H]1[C@H](C)NP
C[C@H](NP)[C@@](C)(C=O)C(=N)O	-188 ± 3
CC1=C([O-])[NH2+]O[C@@H]1[C@H](C)NP	51 ± 3
C=CNP.CC1=CONC1O	85 ± 3